Lowest calculated barriers found (gas phase, electronic energies; products apart; closed-shell steps only; from a machine-learned potential, ±2 kJ/mol)

C[C@@H]1[C@@H]2[C@H]1[C@@](S)([C@@H](C)Br)[C@@H]2Cl
→ C[C@@H]1[C@@H](CCl)[C@H]1C(=S)[C@@H](C)Br: activation energy 273 kJ/mol, ΔE = -38 kJ/mol

C/N=C1/N(C)CCC1(O)Br
→ Br.C/N=C1\C(=O)CCN1C: activation energy 130 kJ/mol, ΔE = +45 kJ/mol  (loss of hydrogen bromide)
→ C/N=C1\[C@@H](O)[C@@H](Br)CN1C: activation energy 271 kJ/mol, ΔE = +18 kJ/mol
→ CCN(C)/C(=N/C)C(=O)Br: activation energy 363 kJ/mol, ΔE = +32 kJ/mol

CC(C)(Br)C(Cl)C=O
→ Br.C=C(C)C(Cl)C=O: activation energy 218 kJ/mol, ΔE = +89 kJ/mol  (loss of hydrogen bromide)
→ C=C(C)Br.O/C=C/Cl: activation energy 261 kJ/mol, ΔE = +149 kJ/mol
→ CC(C)(Br)[C@@H]1O[C@H]1Cl: activation energy 263 kJ/mol, ΔE = +75 kJ/mol
→ CC(C)(C=O)C(Cl)Br: activation energy 283 kJ/mol, ΔE = +13 kJ/mol
→ CC(C)(Br)/C(Cl)=C\O: activation energy 289 kJ/mol, ΔE = +44 kJ/mol  ([1,3] hydrogen shift)
→ C[C@@H](C=O)[C@@](C)(Cl)Br: activation energy 313 kJ/mol, ΔE = +7 kJ/mol

C=CNC(=C)N=C
→ C=C1[N-]CCC=[NH+]1: activation energy 125 kJ/mol, ΔE = +80 kJ/mol  (ring closure (ring of 6))
→ C=CNC1=NCC1: activation energy 134 kJ/mol, ΔE = -17 kJ/mol  (ring closure (ring of 4))
→ C=C=NCCC=N: activation energy 154 kJ/mol, ΔE = +14 kJ/mol  ([3,3] sigmatropic shift)
→ C=C[N-]C(=C)[NH+]=C: activation energy 200 kJ/mol, ΔE = +134 kJ/mol  ([1,3] hydrogen shift)
→ C=C/N=C(/C)N=C: activation energy 263 kJ/mol, ΔE = -20 kJ/mol  ([1,3] hydrogen shift)
→ C=NC(=C)/N=C/C: activation energy 289 kJ/mol, ΔE = -15 kJ/mol  ([1,3] hydrogen shift)
→ C#C.C=NC(C)=N: activation energy 298 kJ/mol, ΔE = +129 kJ/mol  (loss of acetylene)
→ C=C=N.C=C=NC: activation energy 303 kJ/mol, ΔE = +135 kJ/mol
→ C=NC1=NCCC1: activation energy 325 kJ/mol, ΔE = -89 kJ/mol